Isomers by computed energy, kcal/mol (electronic energies, gas phase; best shapes found; from a machine-learned potential, ±0.6 kcal/mol)

C=C1CCC1=C(C)C  0.0
C=C=C(CC)C(=C)C  6.0
C#CC(CC)=C(C)C  6.7
C#C/C(C)=C(/C)CC  7.3
C#CC1(C(C)C)CC1  16.3

C=C(Cl)/C(CC)=N\C  0.0
C=C(Cl)/C(CC)=N/C  0.3
CCC1=C(Cl)CN1C  13.8

C=C(F)C(=C)C(=O)OC  0.0
COC(=O)C1=C(F)CC1  6.7
CO/C(O)=C1/CC=C1F  35.4
CO/C(O)=C1\CC=C1F  36.7

O=C(F)N1CCNC1  0.0
C=NCCNC(=O)F  7.1
C=CNCNC(=O)F  7.5
C=NCN(C)C(=O)F  13.9
O=C=NCNCCF  16.4
C=NCC/N=C(\O)F  25.9
OC1(F)N2CCN1C2  46.2
C=[NH+]CC/N=C(/[O-])F  53.3
O=C(F)N1[CH-]C[NH2+]C1  72.0

CC(N)C(=O)NCl  0.0
CC(N)C(=N)OCl  27.1
C[C@H](N)[C@@]1(Cl)NO1  35.3

CC(C)(Br)CC1CS1  0.0
CC(C)(Br)C1CCS1  0.4
CC(C)=CC(Br)CS  2.8
CC(C)(Br)/C=C/CS  3.6
CC(/C=C/CS)CBr  8.1